Calculated relative energies of isomers, kcal/mol (gas phase, no zero-point energy; best shapes found; machine-learned potential, ±0.6 kcal/mol)

C[Si@]12N[C@H]1S[C@H](Cl)O2 < C[SiH](C=N)OC(=S)Cl < C[Si@@H]1N[C@H]1SC(=O)Cl
0.0, 4.5, 23.7

N=NC1(SS)CCCC1 < [NH2+]=NC1(S[S-])CCCC1 < N=[N+]([S-])C1(S)CCCC1
0.0, 5.9, 10.8